Lowest calculated barriers found (electronic energies, gas phase; relative to separate molecules; from a machine-learned potential, ±0.04 eV)

reaction, barrier, reaction energy (eV)
CC(C#N)CBr.O=C1[C@@H]2S[C@]12Cl >> C[C@H](CBr)C(=N)OC1=C2S[C@]12Cl  1.63  0.90